Loss of hydrogen: 12 computed examples (gas phase, no zero-point energy; closed-shell steps only; ±2 kJ/mol)

(barrier; kJ/mol)
CC/C(C)=C(/N)S | C/C=C(/C)C(N)=S.[H][H] | 215
CO/C(C)=C\CC1(C)[BH2-][NH2+]1 | CO/C(C)=C\CC1(C)BN1.[H][H] | 224
CC/C(C)=C(/N)S | C=C(CC)C(=N)S.[H][H] | 271
CC/C=C(\O)C(O)F | C/C=C\C(=O)C(O)F.[H][H] | 271
NCC/C=N/O | NCCC#[N+][O-].[H][H] | 287
C/C(CO)=N/O | C/C(=C/O)N=O.[H][H] | 293
O/N=C/Cc1ccco1 | [H][H].[O-][N+]#CCc1ccco1 | 298
N/C(F)=C1\CCCO1 | N=C(F)C1=CCCO1.[H][H] | 303
O/N=C\COC(F)(F)F | O=N/C=C/OC(F)(F)F.[H][H] | 320
C/C(=N/O)C(F)F | CC(N=O)=C(F)F.[H][H] | 350
O/N=C(\CBr)C(F)(F)F | O=N/C(=C\Br)C(F)(F)F.[H][H] | 357
CCNC#CC(Br)SC | CCN=C=C=C(Br)SC.[H][H] | 367